Calculated barriers (electronic energies, gas phase; relative to separate molecules)

From N#CC1(N)C=C(F)CS1

| product | barrier (kcal/mol) | kind |
|---|---|---|
| N#CC(=N)/C=C(/F)CS | 45 ± 2 |  |
| N.N#Cc1cc(F)cs1 | 56 ± 1 | loss of ammonia |
| N#C/C(N)=C\C(F)=C/S | 57 ± 1 |  |
| N#C/C(N)=C\C(F)C=S | 61 ± 1 |  |

From C[BH2-]OC(=[OH+])CN(C)C

| product | barrier (kcal/mol) | kind |
|---|---|---|
| BOC(C)(O)CN(C)C | 38 ± 1 | [1,3] shift of a group |

From C#CCC(=O)OC.C=P

| product | barrier (kcal/mol) | kind |
|---|---|---|
| COC(=O)C=C=CPC | 13 ± 1 | addition |
| C#C/C=C(/OC)OPC | 27 ± 1 | addition |
| C=PC(=C)CC(=O)OC | 30 ± 1 | addition |
| C#CCC(OC)OP=C | 47 ± 1 | addition |